Lowest calculated barriers found (gas phase, electronic energies; reactants and products apart; closed-shell steps only; from a machine-learned potential)

# N=C(S)CON
1. NOCC(N)=S; Ea = 134 ± 2 kJ/mol; ΔE = -47 ± 2 kJ/mol
2. C=C(N)S.N=O; Ea = 200 ± 2 kJ/mol; ΔE = 122 ± 2 kJ/mol
3. N#CCON.S; Ea = 254 ± 2 kJ/mol; ΔE = 37 ± 2 kJ/mol
4. NO/C=C(/N)S; Ea = 277 ± 2 kJ/mol; ΔE = 32 ± 2 kJ/mol
5. CON.N#CS; Ea = 383 ± 2 kJ/mol; ΔE = 66 ± 2 kJ/mol

* * *

# COC(C)(F)C#CC(=S)CN
1. C=N.COC(C)(F)C=C=C=S; Ea = 212 ± 3 kJ/mol; ΔE = 98 ± 3 kJ/mol
2. COC(C)(F)C#C/C(S)=C\N; Ea = 242 ± 3 kJ/mol; ΔE = -20 ± 3 kJ/mol
3. COC(C)(F)C1=CC(=S)CN1; Ea = 339 ± 9 kJ/mol; ΔE = -178 ± 3 kJ/mol

* * *

# CC[C@H](C)[C@]1(C)N[C@@H]1N
1. CC[C@H](C)[C@](C)(N)C=N; Ea = 205 ± 3 kJ/mol; ΔE = -45 ± 3 kJ/mol
2. CC/C(C)=C(\C)C(N)N; Ea = 293 ± 3 kJ/mol; ΔE = -35 ± 3 kJ/mol
3. C=C(C(N)N)C(C)CC; Ea = 353 ± 3 kJ/mol; ΔE = -32 ± 3 kJ/mol

* * *

# CO[C@H](ON)[C@@]1(C)CO1
1. CO[C@@H]1ONC[C@@]1(C)O; Ea = 237 ± 3 kJ/mol; ΔE = -114 ± 3 kJ/mol
2. CO[C@H](ON)[C@H](C)C=O; Ea = 250 ± 9 kJ/mol; ΔE = -80 ± 3 kJ/mol
3. C=C(CO)C(OC)ON; Ea = 264 ± 3 kJ/mol; ΔE = -24 ± 3 kJ/mol
4. CO/C(ON)=C(\C)CO; Ea = 291 ± 3 kJ/mol; ΔE = -26 ± 3 kJ/mol

* * *

# CCC(=O)CC(C)(S)SN
1. CCC(=O)CC(C)=S.NS; Ea = 158 ± 3 kJ/mol; ΔE = 90 ± 3 kJ/mol
2. CC[C@]1(O)C[C@@](C)(S)SN1; Ea = 167 ± 3 kJ/mol; ΔE = -11 ± 3 kJ/mol
3. CC[C@]1(O)C[C@@](C)(SN)S1; Ea = 180 ± 3 kJ/mol; ΔE = 5 ± 3 kJ/mol
4. CC(=S)SN.CCC(C)=O; Ea = 315 ± 3 kJ/mol; ΔE = 40 ± 3 kJ/mol
5. CC[C@]1(O)C[C@](C)(SN)S1; Ea = 338 ± 3 kJ/mol; ΔE = 21 ± 3 kJ/mol
6. CC(=S)CSN.CCC=O; Ea = 356 ± 9 kJ/mol; ΔE = 100 ± 3 kJ/mol

* * *

# CSC(CO)OC(C)=S
1. CS[C@H]1CO[C@@](C)(S)O1; Ea = 163 ± 3 kJ/mol; ΔE = -8 ± 3 kJ/mol
2. CSC(CO)SC(C)=O; Ea = 172 ± 3 kJ/mol; ΔE = -51 ± 3 kJ/mol
3. CSC(C)=S.O=CCO; Ea = 205 ± 3 kJ/mol; ΔE = 41 ± 3 kJ/mol
4. C=C(S)OC(CO)SC; Ea = 275 ± 3 kJ/mol; ΔE = 66 ± 3 kJ/mol
5. C=C(OC(C)=S)SC.O; Ea = 300 ± 3 kJ/mol; ΔE = 61 ± 3 kJ/mol
6. C[C@]1(S)CS[C@@H](CO)O1; Ea = 303 ± 3 kJ/mol; ΔE = -25 ± 3 kJ/mol
7. CC(=S)OCC=O.CS; Ea = 316 ± 3 kJ/mol; ΔE = 62 ± 3 kJ/mol
8. C=O.CSCOC(C)=S; Ea = 410 ± 3 kJ/mol; ΔE = 87 ± 3 kJ/mol

* * *

# C=NC12CN1O2.NP1CCCC1
1. C1CCP(NC/N=C2/CNO2)C1; Ea = 65 ± 4 kJ/mol; ΔE = -185 ± 4 kJ/mol

* * *

# CC[C@H](C(=O)OC)[C@H](C)F
1. C=CC(CC)C(=O)OC.F; Ea = 251 ± 3 kJ/mol; ΔE = 72 ± 3 kJ/mol
2. C=O.CC[C@H]([C]O)[C@H](C)F; Ea = 448 ± 3 kJ/mol; ΔE = 373 ± 3 kJ/mol